Computed reactions, easiest found (gas phase, electronic energies; reactants and products apart; closed-shell steps only)

# CN([SiH3])/N=C/CCO
1. C=CNN(C)[SiH3].C=O; ΔE = 125 ± 2 kJ/mol, Ea = 164 ± 2 kJ/mol  (loss of formaldehyde)
2. CN[SiH3].N#CCCO; ΔE = -65 ± 2 kJ/mol, Ea = 257 ± 2 kJ/mol
3. CN[SiH2]/N=C/CCO; ΔE = -172 ± 2 kJ/mol, Ea = 302 ± 3 kJ/mol

# C=CC(=C)CCS
1. C=C1CCSC1C; ΔE = -67 ± 2 kJ/mol, Ea = 192 ± 9 kJ/mol
2. SCCC1=CCC1; ΔE = 41 ± 2 kJ/mol, Ea = 199 ± 2 kJ/mol  (ring closure (ring of 4))
3. CC1=CCSCC1; ΔE = -78 ± 2 kJ/mol, Ea = 200 ± 9 kJ/mol
4. C/C=C1/CCSC1; ΔE = -66 ± 2 kJ/mol, Ea = 214 ± 2 kJ/mol
5. C=C1CCSCC1; ΔE = -75 ± 2 kJ/mol, Ea = 258 ± 9 kJ/mol
6. C=CC(=C)C.C=S; ΔE = 109 ± 2 kJ/mol, Ea = 351 ± 2 kJ/mol

# CC1=C2OCCCC2(F)O1
1. CC(=O)C1=C(F)CCCO1; ΔE = -108 ± 3 kJ/mol, Ea = 130 ± 3 kJ/mol  (ring opening)

# C=NO[Si@H](C)[C@H](C)Br
1. C#N.C[C@H](Br)[Si@@H](C)O; ΔE = -128 ± 2 kJ/mol, Ea = 243 ± 2 kJ/mol  (loss of hydrogen cyanide)
2. C=N[Si@@](C)(O)[C@H](C)Br; ΔE = -238 ± 2 kJ/mol, Ea = 266 ± 9 kJ/mol

# C1=CCC2CCSC=1O2
1. C#CC(=O)SCCC=C; ΔE = -74 ± 3 kJ/mol, Ea = 121 ± 3 kJ/mol
2. C=CC#CSCCC=O; ΔE = -58 ± 3 kJ/mol, Ea = 166 ± 3 kJ/mol

# C/C(=N/N)C(C=O)(CN)N=N
1. CC(=N/N)/C(=C/O)CN.N#N; ΔE = -242 ± 3 kJ/mol, Ea = 38 ± 3 kJ/mol  (loss of nitrogen)
2. C/C(NN)=C(\C=O)CN.N#N; ΔE = -247 ± 3 kJ/mol, Ea = 49 ± 3 kJ/mol  (loss of nitrogen)
3. C[C@H]1N(N)[C@@]1(C=O)CN.N#N; ΔE = -163 ± 3 kJ/mol, Ea = 147 ± 3 kJ/mol  (loss of nitrogen)

# CC(=O)C(C=N)B(N)O
1. C#N.C/C(O)=C\B(N)O; ΔE = 85 ± 3 kJ/mol, Ea = 182 ± 3 kJ/mol  (loss of hydrogen cyanide)
2. CC(=O)[C@H]1B(O)N[C@@H]1N; ΔE = 61 ± 3 kJ/mol, Ea = 193 ± 3 kJ/mol
3. C=C=O.N/C=C/B(N)O; ΔE = 127 ± 3 kJ/mol, Ea = 200 ± 3 kJ/mol  (loss of ketene)
4. C=C(O)C(C=N)B(N)O; ΔE = 48 ± 3 kJ/mol, Ea = 300 ± 3 kJ/mol  ([1,3] hydrogen shift)
5. C.N=CC(=C=O)B(N)O; ΔE = 46 ± 3 kJ/mol, Ea = 348 ± 3 kJ/mol  (loss of methane)

# CNC(Cl)N=O.C[SiH2]/C=N\P
1. CN[C@H](Cl)N1O[PH2]=N[C@H]1[SiH2]C; ΔE = -142 ± 3 kJ/mol, Ea = 41 ± 3 kJ/mol  ([3+2] cycloaddition)
2. CNC(Cl)N(/C=N\P)O[SiH2]C; ΔE = -248 ± 3 kJ/mol, Ea = 94 ± 3 kJ/mol